Calculated start, saddle point and product (gas phase, no zero-point energy; ±0.6 kcal/mol)

C=N[C@@]1(/C=C/C)S[C@@H]1C → C/C=C/C(=N/C)C(C)=S

20
reactant, positions in Å
C -3.1 -0.3 -0.3
N -2.1 -0.6 0.3
C -0.9 0.1 0.1
C 0.2 -0.8 -0.3
C 1.2 -0.5 -1.2
C 2.3 -1.4 -1.5
S -0.9 1.9 -0.5
C -0.7 1.2 1.2
C 0.7 1.4 1.8
H -4.0 -0.9 -0.2
H -3.2 0.6 -1.0
H 0.2 -1.7 0.2
H 1.2 0.5 -1.7
H 2.2 -2.4 -1.0
H 3.3 -1.0 -1.3
H 2.3 -1.6 -2.6
H -1.5 1.3 1.8
H 0.7 2.4 2.2
H 1.5 1.2 1.1
H 0.8 0.7 2.7

20
transition state, 45.2 kcal/mol above the reactant
C -2.9 -0.0 0.8
N -1.9 -0.9 0.4
C -0.8 -0.3 0.0
C 0.3 -1.1 -0.6
C 1.4 -0.5 -1.1
C 2.5 -1.4 -1.7
S -0.6 2.2 -0.9
C -0.7 1.2 0.4
C 0.2 1.4 1.6
H -3.4 -0.3 1.7
H -3.4 0.5 0.0
H 0.1 -2.1 -0.5
H 1.5 0.5 -1.2
H 2.3 -2.4 -1.5
H 3.4 -1.1 -1.2
H 2.6 -1.2 -2.8
H -1.8 1.2 0.9
H 0.2 2.5 1.9
H 1.3 1.2 1.3
H -0.0 0.8 2.5

20
product, -1.7 kcal/mol relative to the reactant
C -2.9 0.0 0.9
N -1.8 -0.8 0.4
C -0.7 -0.2 0.0
C 0.3 -1.0 -0.6
C 1.5 -0.6 -1.1
C 2.6 -1.4 -1.7
S -0.8 2.3 -0.9
C -0.4 1.3 0.2
C 0.3 1.6 1.5
H -3.3 -0.6 1.7
H -3.6 0.2 0.2
H 0.1 -2.1 -0.6
H 1.7 0.5 -1.1
H 2.3 -2.5 -1.7
H 3.5 -1.3 -1.2
H 2.7 -1.1 -2.7
H -2.6 1.0 1.3
H 0.4 2.7 1.5
H 1.2 1.1 1.6
H -0.4 1.3 2.3

Bond lengths, start to saddle to product (Å; atoms in order): C3-S7 1.84, 2.70, 2.71; C8-H17 1.09, 1.21, 2.44; C1-H17 3.13, 1.65, 1.09


C=C([O-])Cc1ccc(C)cc1 → C=C(O)[CH-]c1ccc(C)cc1 ([1,3] hydrogen shift)

22
reactant, positions in Å
C 3.3 -1.9 -0.2
C 2.0 -2.1 0.3
O 1.7 -2.5 1.5
C 0.9 -1.9 -0.7
C 0.1 -0.7 -0.3
C -0.8 -0.1 -1.3
C -1.6 1.0 -1.0
C -1.5 1.7 0.2
C -2.3 2.9 0.5
C -0.6 1.1 1.2
C 0.1 -0.0 0.9
H 4.2 -2.1 0.4
H 3.5 -1.7 -1.2
H 1.2 -1.8 -1.7
H 0.2 -2.8 -0.6
H -0.9 -0.6 -2.3
H -2.2 1.4 -1.8
H -1.6 3.8 0.6
H -2.8 2.8 1.5
H -3.0 3.1 -0.2
H -0.5 1.6 2.1
H 0.8 -0.5 1.7

22
transition state, 40.4 kcal/mol above the reactant
C 3.2 -1.7 0.2
C 2.0 -2.3 0.3
O 1.5 -3.2 1.1
C 0.8 -1.9 -0.6
C 0.1 -0.7 -0.4
C -0.8 -0.2 -1.4
C -1.6 1.0 -1.1
C -1.4 1.7 0.0
C -2.2 3.0 0.2
C -0.5 1.2 1.0
C 0.2 0.1 0.8
H 4.0 -2.1 0.9
H 3.5 -1.0 -0.5
H 0.9 -2.2 -1.6
H 0.5 -3.0 0.4
H -0.9 -0.7 -2.3
H -2.2 1.3 -1.9
H -1.6 3.9 0.2
H -2.7 3.0 1.2
H -3.0 3.1 -0.5
H -0.4 1.8 1.9
H 0.9 -0.2 1.6

22
product, 15.1 kcal/mol relative to the reactant
C 3.4 -2.7 -0.3
C 2.2 -2.0 0.0
O 1.9 -2.2 1.4
C 1.3 -1.3 -0.8
C 0.4 -0.3 -0.4
C -0.5 0.2 -1.4
C -1.5 1.1 -1.1
C -1.7 1.6 0.2
C -2.8 2.7 0.5
C -0.8 1.2 1.1
C 0.2 0.2 0.9
H 3.9 -3.3 0.3
H 3.7 -2.5 -1.3
H 1.4 -1.5 -1.9
H 0.9 -1.9 1.4
H -0.5 -0.2 -2.4
H -2.2 1.4 -1.9
H -2.3 3.7 0.5
H -3.2 2.5 1.4
H -3.5 2.6 -0.3
H -0.9 1.6 2.1
H 0.9 0.0 1.7

Bond lengths, start to saddle to product (Å; atoms in order): C4-H15 1.09, 1.45, 2.36; O3-H15 2.57, 1.26, 0.96


CC[C@](C)(NC)N[C@@H]1CO1 → CCC(C)(/N=C/CO)NC

26
reactant, positions in Å
C -1.0 0.2 2.5
C 0.1 0.3 1.5
C -0.2 -0.3 0.1
C -1.4 0.5 -0.5
N -0.4 -1.7 0.2
C -0.9 -2.4 -1.0
N 0.9 -0.1 -0.8
C 1.3 1.2 -1.2
C 2.7 1.5 -1.5
O 2.1 2.0 -0.3
H -1.3 -0.8 2.7
H -1.9 0.8 2.2
H -0.6 0.6 3.5
H 0.4 1.3 1.4
H 1.0 -0.3 1.8
H -1.5 0.2 -1.5
H -1.3 1.6 -0.4
H -2.3 0.2 0.0
H -1.0 -1.9 1.0
H -2.0 -2.1 -1.2
H -0.9 -3.4 -0.8
H -0.3 -2.1 -1.8
H 1.7 -0.6 -0.5
H 0.5 1.7 -1.7
H 3.4 0.8 -1.3
H 2.9 2.2 -2.3

26
transition state, 30.1 kcal/mol above the reactant
C -1.3 0.3 2.5
C -0.1 0.4 1.6
C -0.3 -0.2 0.2
C -1.4 0.5 -0.5
N -0.4 -1.6 0.3
C -0.7 -2.3 -0.9
N 1.0 0.1 -0.5
C 1.3 1.0 -1.3
C 2.8 1.3 -1.6
O 3.3 1.4 -0.3
H -1.6 -0.8 2.7
H -2.2 0.8 2.1
H -1.1 0.7 3.5
H 0.2 1.4 1.5
H 0.8 -0.1 2.1
H -1.4 0.2 -1.6
H -1.4 1.6 -0.5
H -2.4 0.2 -0.1
H -1.0 -1.9 1.1
H -1.7 -2.1 -1.3
H -0.7 -3.4 -0.7
H -0.0 -2.1 -1.7
H 1.8 -0.3 -0.1
H 0.5 1.6 -1.7
H 3.2 0.4 -2.2
H 2.8 2.2 -2.2

26
product, -13.5 kcal/mol relative to the reactant
C -1.5 0.4 2.5
C -0.3 0.6 1.6
C -0.3 -0.1 0.3
C -1.5 0.5 -0.6
N -0.5 -1.5 0.5
C -0.4 -2.4 -0.7
N 1.0 0.1 -0.3
C 1.2 0.9 -1.2
C 2.6 1.1 -1.7
O 3.5 0.2 -1.1
H -1.6 -0.7 2.8
H -2.4 0.7 2.1
H -1.4 0.9 3.5
H -0.1 1.7 1.5
H 0.6 0.2 2.1
H -1.4 0.1 -1.6
H -1.4 1.6 -0.6
H -2.4 0.2 -0.2
H -1.4 -1.7 0.9
H -1.1 -2.1 -1.5
H -0.5 -3.4 -0.4
H 0.6 -2.2 -1.1
H 3.0 -0.3 -0.4
H 0.4 1.6 -1.7
H 2.6 0.9 -2.8
H 2.9 2.1 -1.6

Bond lengths, start to saddle to product (Å; atoms in order): N7-H23 1.01, 1.02, 2.01; C8-O10 1.46, 2.24, 2.40; O10-H23 2.70, 2.27, 0.97